Calculated start, saddle point and product (gas phase, no zero-point energy; machine-learned potential, ±0.02 eV)

C/N=N\COC(N)F → C/N=N\COC=N.F (loss of hydrogen fluoride)

Start (Å)
C -0.5 -1.5 1.8
N -1.0 -0.2 2.4
N -1.3 0.7 1.7
C -1.1 0.7 0.2
O 0.3 0.4 -0.1
C 0.6 0.8 -1.4
N 2.0 0.5 -1.5
F -0.2 0.1 -2.3
H 0.5 -1.5 1.8
H -0.9 -1.7 0.7
H -0.9 -2.3 2.4
H -1.3 1.7 -0.2
H -1.8 -0.1 -0.2
H 0.4 1.8 -1.5
H 2.2 -0.5 -1.3
H 2.3 0.7 -2.4

Saddle point (Å), 1.60 eV above the start
C -0.7 -1.4 1.1
N -1.1 -0.5 2.1
N -1.2 0.7 1.9
C -0.9 1.3 0.6
O 0.5 1.0 0.2
C 0.7 0.6 -1.0
N 1.9 0.3 -1.4
F 0.3 -1.3 -2.0
H 0.4 -1.6 1.2
H -0.9 -1.1 0.0
H -1.2 -2.4 1.3
H -1.0 2.4 0.7
H -1.6 0.9 -0.2
H -0.1 0.6 -1.7
H 2.6 0.3 -0.7
H 1.8 -0.4 -2.1

Product (Å), 0.16 eV from the start
C -0.9 -1.3 1.4
N -1.2 -0.2 2.4
N -1.2 1.0 2.0
C -0.9 1.3 0.7
O 0.4 0.9 0.3
C 0.7 0.4 -0.9
N 1.8 0.0 -1.3
F 1.7 -1.0 -3.7
H 0.2 -1.4 1.4
H -1.2 -1.1 0.4
H -1.4 -2.2 1.8
H -0.9 2.4 0.6
H -1.6 0.9 -0.1
H -0.2 0.3 -1.5
H 2.5 0.2 -0.6
H 1.8 -0.7 -2.9

Changing bonds at start, saddle and product (Å; atoms numbered as listed): C6–F8 1.41, 2.24, 3.33; N7–H16 1.01, 1.04, 1.70; F8–H16 2.57, 1.76, 0.95